Lowest calculated barriers found (electronic energies, gas phase; products apart, ions in contact)

C/C=N/C(C)NC

| product | reaction energy (kcal/mol) | barrier (kcal/mol) | kind |
|---|---|---|---|
| C/C=N/CC.C=N | 20.8 ± 0.5 | 44.4 ± 0.5 |  |
| C/C=N\C.CC=N | 19.8 ± 0.5 | 57.7 ± 0.5 |  |
| C=CNC(C)NC | 6.4 ± 0.5 | 69.8 ± 0.5 | [1,3] hydrogen shift |
| C=C/N=C/C.CN | 21.5 ± 0.5 | 71.6 ± 0.5 | loss of methylamine |

C=N[C@](F)(C#N)[C@H](N)CC

| product | reaction energy (kcal/mol) | barrier (kcal/mol) | kind |
|---|---|---|---|
| C/C=C/N.C/N=C(\F)C#N | 20.6 ± 0.7 | 49.2 ± 0.7 |  |
| C/N=C(\F)C#N.CCC=N | 18.4 ± 0.7 | 50.9 ± 0.7 |  |
| C=NC(F)=C=N.CCC=N | 50.9 ± 0.7 | 54.8 ± 0.7 |  |
| C#[N+][C-](C#N)C(N)CC.F | 38.1 ± 0.7 | 56.6 ± 0.7 | loss of hydrogen fluoride |
| C/C=C/N.C=NC(F)=C=N | 53.0 ± 0.7 | 63.3 ± 0.7 |  |
| C=N[C@]1(F)C(=N)N[C@@H]1CC | 10.0 ± 0.7 | 84.7 ± 0.7 |  |

S=CON(CS)CCl

| product | reaction energy (kcal/mol) | barrier (kcal/mol) | kind |
|---|---|---|---|
| O=CS.SC/N=C\Cl | -24.9 ± 0.6 | 31.6 ± 0.6 |  |
| O=CSN(CS)CCl | -33.3 ± 0.6 | 32.0 ± 2.1 | [1,3] shift of a group |
| O=CS.SC/N=C/Cl | -22.2 ± 0.6 | 33.9 ± 0.6 |  |
| O=CS.S/C=N\CCl | -24.6 ± 0.6 | 36.2 ± 0.6 |  |
| SC1ON(CCl)CS1 | -3.9 ± 0.6 | 43.0 ± 0.6 |  |

CCC/C(=N/C)C(C)S

| product | reaction energy (kcal/mol) | barrier (kcal/mol) | kind |
|---|---|---|---|
| CCC[C@]1(NC)S[C@@H]1C | -2.2 ± 0.6 | 52.7 ± 0.6 |  |
| C=N/C(=C/C)CCC.S | 20.0 ± 0.6 | 55.4 ± 0.6 | loss of hydrogen sulfide |
| C=C.C=C(NC)C(C)S | 25.7 ± 0.6 | 59.2 ± 0.7 | loss of ethylene |
| CC=S.CCC/C=N/C | 22.1 ± 0.6 | 65.1 ± 2.1 |  |
| CC/C=C(\NC)C(C)S | 4.6 ± 0.6 | 68.3 ± 0.6 | [1,3] hydrogen shift |
| C.C=N/C(=C/S)CCC | 19.0 ± 0.6 | 77.7 ± 0.6 | loss of methane |

C=C(C)C/N=C(/[O-])F

| product | reaction energy (kcal/mol) | barrier (kcal/mol) | kind |
|---|---|---|---|
| C=C(C)CN=C=O.[F-] | 15.3 ± 0.6 | 26.3 ± 0.6 | dissociation |
| C=C([CH2-])CNC(=O)F | 23.6 ± 0.6 | 32.6 ± 0.6 | [1,4] hydrogen shift |
| C=C([CH2-])C/N=C(/O)F | 56.4 ± 0.6 | 66.6 ± 0.6 | [1,6] hydrogen shift |
| C=C(C)F.C=N[C-]=O | 58.3 ± 0.6 | 67.8 ± 0.6 |  |
| C=C(F)C/N=C(\C)[O-] | 18.6 ± 0.6 | 74.3 ± 0.6 |  |

CC(C)/C(O)=C/C=O

| product | reaction energy (kcal/mol) | barrier (kcal/mol) | kind |
|---|---|---|---|
| CC(C)C(=O)/C=C\O | -0.4 ± 0.3 | 3.7 ± 0.3 | [1,5] hydrogen shift |
| CC1(C)[C@H](O)[C@H]1C=O | 23.2 ± 0.3 | 85.2 ± 0.4 |  |
| CCC.O=C=CC=O | 27.0 ± 0.3 | 96.8 ± 0.3 |  |